Computed activation energies (electronic energies, gas phase; relative to separate molecules; closed-shell steps only; from a machine-learned potential)

{"reactant": "CC(P)C1=[S+][BH2-]1.OCC1=CNC1", "reactions_kcal_mol": [{"product": "CC(P)C1[BH2-][S+]1C1NC/C1=C\\O", "barrier": 13, "error": 1, "type": "addition"}, {"product": "C/C(P)=C1\\[BH2-][S+]1C1NCC1CO", "barrier": 17, "error": 1, "type": "addition"}, {"product": "CC(P)C1[BH2-][S+]1OCC1=CNC1", "barrier": 48, "error": 1, "type": "addition"}]}

{"reactant": "C=NC(C)C(=O)CF", "reactions_kcal_mol": [{"product": "C#N.C/C=C(\\O)CF", "barrier": 49, "error": 1, "type": "loss of hydrogen cyanide"}, {"product": "C#N.C/C=C(/O)CF", "barrier": 52, "error": 1, "type": "loss of hydrogen cyanide"}, {"product": "CC1=NCOC1CF", "barrier": 54, "error": 1}, {"product": "C=NC(C)/C(O)=C\\F", "barrier": 72, "error": 1, "type": "[1,3] hydrogen shift"}]}

{"reactant": "C/N=C(/Br)[C@]1(C)C[C@@H]1C=N", "reactions_kcal_mol": [{"product": "C=C(C/C=C/N)/C(Br)=N\\C", "barrier": 69, "error": 1}, {"product": "C.C=N/C(Br)=C1/CC1C=N", "barrier": 90, "error": 1, "type": "loss of methane"}]}

{"reactant": "CCCC(=O)F.O=CCC#CF", "reactions_kcal_mol": [{"product": "CCCC(O)(F)C(F)=C=CC=O", "barrier": 33, "error": 1, "type": "addition"}, {"product": "CCCC(O)(F)O/C=C\\C#CF", "barrier": 36, "error": 1, "type": "addition"}, {"product": "CC/C=C(/F)O/C(F)=C/CC=O", "barrier": 41, "error": 1, "type": "addition"}, {"product": "CCCC(F)OC(F)=C=CC=O", "barrier": 44, "error": 1, "type": "addition"}, {"product": "CCCC(=O)/C(F)=C(\\F)CC=O", "barrier": 47, "error": 1}]}

{"reactant": "C=C(OC(C)O)C(C)C", "reactions_kcal_mol": [{"product": "CC(=O)C(C)C.CC=O", "barrier": 32, "error": 1, "type": "loss of acetaldehyde"}, {"product": "C=C(O)C(C)C.CC=O", "barrier": 48, "error": 1, "type": "loss of acetaldehyde"}, {"product": "C=COC(=C)C(C)C.O", "barrier": 70, "error": 1, "type": "loss of water"}, {"product": "CC(C)[C@H]1CO[C@@H](C)O1", "barrier": 79, "error": 1}]}

{"reactant": "C=C1C(=C(C)C)[C@H](C)[C@@H]1C", "reactions_kcal_mol": [{"product": "C=C(C)C1=C(C)[C@@H](C)[C@H]1C", "barrier": 40, "error": 1, "type": "[1,5] hydrogen shift"}, {"product": "C=CC(C)C(C)=C=C(C)C", "barrier": 71, "error": 1}]}

{"reactant": "CC(C)[C@H](Cl)S[C@](C)(N)O", "reactions_kcal_mol": [{"product": "CC(C)C(S)Cl.CC(N)=O", "barrier": 28, "error": 1}, {"product": "CC(=N)O.CC(C)C(S)Cl", "barrier": 33, "error": 1}, {"product": "CC(=O)SC(Cl)C(C)C.N", "barrier": 38, "error": 1, "type": "loss of ammonia"}, {"product": "CC(=N)SC(Cl)C(C)C.O", "barrier": 55, "error": 1, "type": "loss of water"}, {"product": "C=C(O)SC(Cl)C(C)C.N", "barrier": 77, "error": 1, "type": "loss of ammonia"}]}

{"reactant": "C=CC(=C(C)C)N(C)CC", "reactions_kcal_mol": [{"product": "CCN(C)C1=CCC1(C)C", "barrier": 37, "error": 1, "type": "ring closure (ring of 4)"}, {"product": "C=C(C)/C(=C\\C)N(C)CC", "barrier": 41, "error": 1, "type": "[1,5] hydrogen shift"}, {"product": "C=C.C=C/C(=N\\C)C(C)C", "barrier": 55, "error": 1, "type": "loss of ethylene"}, {"product": "C/C=C1\\N(C)CCC1(C)C", "barrier": 66, "error": 2}, {"product": "C=C/C(=N/C)C(C)(C)CC", "barrier": 73, "error": 2, "type": "[1,3] shift of a group"}]}

{"reactant": "C=CC(C)/C(=C\\N)CC", "reactions_kcal_mol": [{"product": "CC[C@]1(C=N)[C@@H](C)[C@H]1C", "barrier": 36, "error": 1}]}

{"reactant": "CC(=O)O[C@]1(C)N[C@@H]1C", "reactions_kcal_mol": [{"product": "CC(=O)O.CC1=NC1C", "barrier": 35, "error": 1, "type": "loss of acetic acid"}, {"product": "CC(=O)NC(C)C(C)=O", "barrier": 44, "error": 1}, {"product": "C=CC(C)(N)OC(C)=O", "barrier": 66, "error": 1}, {"product": "CC(=N)C(C)OC(C)=O", "barrier": 66, "error": 2}, {"product": "CC(=O)O/C(C)=C(\\C)N", "barrier": 68, "error": 1}, {"product": "C=C(OC(C)=O)C(C)N", "barrier": 73, "error": 1}, {"product": "C/C=N/C(C)OC(C)=O", "barrier": 75, "error": 1}, {"product": "C=C(O)O[C@]1(C)N[C@@H]1C", "barrier": 76, "error": 1, "type": "[1,3] hydrogen shift"}, {"product": "C.CC(=O)OC1=NC1C", "barrier": 108, "error": 1, "type": "loss of methane"}]}

{"reactant": "N[C@@H](Cl)[C@H](N)O.O=CC1=CCS1", "reactions_kcal_mol": [{"product": "N[C@H](O)[C@H](Cl)N[C@@H]1CS[C@H]1C=O", "barrier": 44, "error": 1, "type": "addition"}, {"product": "N[C@H](O)[C@H](Cl)N[C@@H]1CS/C1=C\\O", "barrier": 53, "error": 1, "type": "addition"}]}

{"reactant": "NC(O)CC=S", "reactions_kcal_mol": [{"product": "C=CS.NC=O", "barrier": 27, "error": 1}, {"product": "O[C@H]1C[C@H](S)N1", "barrier": 41, "error": 1}, {"product": "N[C@H]1C[C@H](S)O1", "barrier": 41, "error": 1}, {"product": "N.O=CCC=S", "barrier": 42, "error": 1, "type": "loss of ammonia"}, {"product": "N=CCC=S.O", "barrier": 59, "error": 1, "type": "loss of water"}]}